Calculated reactions, lowest barriers found (gas phase, electronic energies; products apart, ions in contact; machine-learned potential, ±0.6 kcal/mol)

{"reactant": "CC[C@]1(N)C[C@@]1(F)CO", "reactions_kcal_mol": [{"product": "C=C(CO)C(N)(F)CC", "reaction_energy": -14.3, "barrier": 34.5}, {"product": "CCC1=CC1(F)CO.N", "reaction_energy": 31.2, "barrier": 72.0, "type": "loss of ammonia"}, {"product": "CCC1(N)C/C1=C\\O.F", "reaction_energy": 20.8, "barrier": 72.3, "type": "loss of hydrogen fluoride"}, {"product": "C/C=C1/CC1(F)CO.N", "reaction_energy": 26.8, "barrier": 82.6, "type": "loss of ammonia"}, {"product": "C=O.CC[C@]1(N)C[C@@H]1F", "reaction_energy": 22.5, "barrier": 94.8, "type": "loss of formaldehyde"}, {"product": "CC.N=C1CC1(F)CO", "reaction_energy": 35.3, "barrier": 113.6, "type": "loss of ethane"}]}

{"reactant": "C=C1PCCN1OC", "reactions_kcal_mol": [{"product": "C=C1[P-]CC[NH+]1OC", "reaction_energy": 42.2, "barrier": 54.1, "type": "hydrogen shift"}, {"product": "CON1CCP=C1C", "reaction_energy": -7.9, "barrier": 61.8}]}

{"reactant": "C[C@](O)(F)C[C@](N)(O)Br", "reactions_kcal_mol": [{"product": "CC(O)(F)CC(=[NH2+])O.[Br-]", "reaction_energy": -10.7, "barrier": 11.8, "type": "dissociation"}, {"product": "Br.CC(O)(F)CC(N)=O", "reaction_energy": -4.1, "barrier": 13.5, "type": "loss of hydrogen bromide"}, {"product": "CC(O)(F)CC(=O)Br.N", "reaction_energy": 8.1, "barrier": 43.4, "type": "loss of ammonia"}, {"product": "CC(O)(F)CC(=N)Br.O", "reaction_energy": 13.1, "barrier": 56.9, "type": "loss of water"}, {"product": "C[C@](O)(F)[C@](N)(O)CBr", "reaction_energy": 2.4, "barrier": 59.3}, {"product": "C/C(O)=C\\C(N)(O)Br.F", "reaction_energy": 26.9, "barrier": 59.7, "type": "loss of hydrogen fluoride"}, {"product": "C=C(O)CC(N)(O)Br.F", "reaction_energy": 21.7, "barrier": 60.8, "type": "loss of hydrogen fluoride"}]}